Calculated relative energies of isomers, kJ/mol (gas phase, no zero-point energy; best shapes found; from a machine-learned potential, ±3 kJ/mol)

N/C=C1\SNC(Cl)=C1O < N[C@H]1[C@H]2SN[C@]1(Cl)C2=O < [NH2+]=CC1(Cl)NSC=C1[O-] < N=CC1S[NH2+]C(Cl)=C1[O-] < N[C@H]1[C@H]2SN3[C@]1(Cl)[C@@]23O
0, 51, 113, 135, 183

C[C@H]1CC(O)=C(F)[C@H](N)O1 < CC(=O)CC(O)/C(F)=C/N < CC(O)C/C(O)=C(/F)C=N < CC(C/C(O)=C/F)OC=N < C=CC/C(O)=C(/F)C(N)O < CC(C)OC(N)C(F)=C=O
0, 7, 38, 40, 71, 123

C/C=C(\C(=N)CS)C(C)N < C=C/C(=C(\N)CS)C(C)N < C/C=C1\[C@H](N)C[C@]1(N)CS
0, 7, 35

C=C/C(C=O)=C(\C)Cl < CC1(Cl)CC=C1C=O < CC1(Cl)C=C/C1=C/O < C[C@]1(Cl)C[C@H]2OC=C21
0, 25, 62, 218

NC1CCCCC1=O < C=CCC(N)C(C)=O < C=C1OCCCC1N < C[C@]12N[C@H]1CCCO2 < C=C=C(N)CCCO < C#CC(N)CCCO < CC1=[O+][CH-]CCC1N
0, 86, 94, 128, 194, 217, 283

N=C1[C@@H]2C[C@H](OCO)N[C@H]1C2 < N=C1C=C[C@H]1C[C@@H](N)OCO < NC1=CC=C1CC(N)OCO
0, 24, 149